Isomers, calculated energies in kcal/mol (electronic energies, gas phase; best shapes found; from a machine-learned potential)

isomer,energy
C=CO[SiH](C=S)OCO,0.0
O=CC[SiH](C=S)OCO,14.5 ± 0.6
C1OSC[Si@H]([C@H]2CO2)O1,38.1 ± 0.6
OCO[Si@H](C=S)[C@H]1CO1,42.6 ± 0.6
OC/C=[Si](\C=S)OCO,50.4 ± 0.6
OCO/[Si](=C/S)C1CO1,61.3 ± 0.6

isomer,energy
C[C@@]1(Br)OC(=O)C[C@]1(C)C=O,0.0
C=C(Br)C(C)(C=O)CC(=O)O,12.0 ± 0.8
C=C(Br)OC(=O)C/C(C)=C/O,33.4 ± 0.8

isomer,energy
C=C1C(Cl)=CCC1O,0.0
CC1=C(Cl)C=CC1O,0.5 ± 0.6
CC1(O)C=CC=C1Cl,1.1 ± 0.6
CC1=C(Cl)C=CCO1,3.1 ± 0.6
C=C/C(Cl)=C(/C)C=O,5.1 ± 0.6
C[C@]12O[C@H]1CC=C2Cl,11.4 ± 0.6
CC1=C(Cl)[C@@H]2C[C@@H]2O1,14.6 ± 0.6

isomer,energy
C#CC(=O)/C=C(\C)CF,0.0
C=C1C(O)=C1/C(C)=C\F,24.0 ± 0.6
C#CC(O)=C=C(C)CF,24.3 ± 0.6
C=C(CF)C1=C(O)C1=C,24.6 ± 0.6

isomer,energy
C/C(=C/N)CNN=O,0.0
C=C(C)C(N)ON=N,3.9 ± 0.6
C=C1CNNOC1N,10.7 ± 0.6

isomer,energy
C=C1N=CCC1=O,0.0
C=C1CC(=O)C=N1,0.3 ± 0.5
C=C=N/C=C\C=O,30.5 ± 0.5
C=C1N=C[C@H]2O[C@@H]12,30.6 ± 0.5

isomer,energy
CC(=O)C1=C(C)CCO1,0.0
CC(=O)C(=O)C1(C)CC1,8.2 ± 0.4
C=C(O)C1=C(C)CCO1,11.8 ± 0.4
C=C1CCO/C1=C(\C)O,14.4 ± 0.4

isomer,energy
C=N/C(=C\C)CC[SiH2]Cl,0.0
C=N[C@]1(Cl)CC[SiH2][C@H]1C,12.8 ± 0.6
CC1[SiH2]CC/C1=N\CCl,16.4 ± 0.6
C=C[SiH2]CC/C(Cl)=N/C,26.3 ± 0.6

isomer,energy
C=C[C@]1(C)C[C@]1(C)N,0.0
C=C=C(C)CC(C)N,4.6 ± 0.6
C=C1[NH2+]C(C)C[C-]1C,32.6 ± 0.6

isomer,energy
C[SiH2]/N=C/C(C)(C)C,0.0
CC(C)(C)/C=N\C[SiH3],33.5 ± 0.6
C/N=C\C(C)(C)C[SiH3],34.9 ± 0.6
[CH2-]/[N+]([SiH3])=C\C(C)(C)C,52.7 ± 0.6
CC(C)(C)/C=[NH+]\C[SiH2-],73.6 ± 0.6